Computed reactions and their energies (electronic energies, gas phase; products apart; from a machine-learned potential, ±0.018 eV)

{
 "reactant": "CS/C(S)=C/F",
 "reactions_ev": [
  {
   "product": "C[SH+]/C([S-])=C/F",
   "reaction_energy": 1.47,
   "type": "[1,3] hydrogen shift"
  },
  {
   "product": "CSC=C=S.F",
   "reaction_energy": 0.56,
   "type": "loss of hydrogen fluoride"
  },
  {
   "product": "C.FC1SC1=S",
   "reaction_energy": 0.78,
   "type": "loss of methane"
  },
  {
   "product": "CC(F)C(=S)S",
   "reaction_energy": -0.53,
   "type": "[1,3] shift of a group"
  }
 ]
}